Computed reactions and their energies (electronic energies, gas phase; reactants and products apart)

{
  "reactant": "C#[N+][O-].CS(=O)CC#N",
  "reactions_kcal_mol": [
    {
      "product": "CS(=O)Cc1ncno1",
      "reaction_energy": -53.8,
      "error": 0.6,
      "type": "[3+2] cycloaddition"
    },
    {
      "product": "C#N.CS(=O)(=O)CC#N",
      "reaction_energy": -61.6,
      "error": 0.6,
      "type": "substitution at oxygen"
    },
    {
      "product": "CS(=O)CC#N.[C-]#[N+]O",
      "reaction_energy": 14.7,
      "error": 0.6,
      "type": "hydrogen shift, carried by another molecule"
    }
  ]
}

{
  "reactant": "C#[N+][O-].N#CCc1ccco1",
  "reactions_kcal_mol": [
    {
      "product": "c1coc(Cc2ncno2)c1",
      "reaction_energy": -52.9,
      "error": 0.8,
      "type": "[3+2] cycloaddition"
    },
    {
      "product": "N#CC[C@]12C=NO[C@H]1C=CO2",
      "reaction_energy": -29.5,
      "error": 0.8,
      "type": "[3+2] cycloaddition"
    }
  ]
}

{
  "reactant": "C#[N+][O-].N#CCCCO",
  "reactions_kcal_mol": [
    {
      "product": "N#CCCCO/C=N\\O",
      "reaction_energy": -26.9,
      "error": 0.6,
      "type": "addition"
    }
  ]
}

{
  "reactant": "C#[N+][O-].COCCC#N",
  "reactions_kcal_mol": [
    {
      "product": "COCCc1ncno1",
      "reaction_energy": -53.4,
      "error": 0.6,
      "type": "[3+2] cycloaddition"
    },
    {
      "product": "COCCC#N.[C-]#[N+]O",
      "reaction_energy": 14.7,
      "error": 0.6,
      "type": "hydrogen shift, carried by another molecule"
    },
    {
      "product": "CO/N=C\\OCCC#N",
      "reaction_energy": -27.2,
      "error": 0.6
    }
  ]
}

{
  "reactant": "C#[N+][O-].N#CCC1CCC1",
  "reactions_kcal_mol": [
    {
      "product": "c1noc(CC2CCC2)n1",
      "reaction_energy": -52.7,
      "error": 0.7,
      "type": "[3+2] cycloaddition"
    },
    {
      "product": "N#CCC1C=NOCCC1",
      "reaction_energy": -41.2,
      "error": 0.7
    }
  ]
}

{
  "reactant": "C#[N+][O-].N#CCF",
  "reactions_kcal_mol": [
    {
      "product": "FCc1ncno1",
      "reaction_energy": -54.6,
      "error": 0.5,
      "type": "[3+2] cycloaddition"
    },
    {
      "product": "C#N.[O-][N+]#CCF",
      "reaction_energy": 0.6,
      "error": 0.5,
      "type": "substitution at oxygen"
    }
  ]
}

{
  "reactant": "C#[N+][O-].N#CCc1ccc(C(F)(F)F)cc1",
  "reactions_kcal_mol": [
    {
      "product": "FC(F)(F)c1ccc(Cc2ncno2)cc1",
      "reaction_energy": -53.9,
      "error": 1.1,
      "type": "[3+2] cycloaddition"
    },
    {
      "product": "[C-]#[N+]/C=N\\OCc1ccc(C(F)(F)F)cc1",
      "reaction_energy": -0.2,
      "error": 1.1
    }
  ]
}

{
  "reactant": "C#[N+][O-].N#CCCC(=O)O",
  "reactions_kcal_mol": [
    {
      "product": "O=C(O)CCc1ncno1",
      "reaction_energy": -54.3,
      "error": 0.7,
      "type": "[3+2] cycloaddition"
    },
    {
      "product": "N#CCCC1(O)OC=NO1",
      "reaction_energy": -24.8,
      "error": 0.7,
      "type": "[3+2] cycloaddition"
    },
    {
      "product": "N#CCCC(=O)O/C=N\\O",
      "reaction_energy": -22.9,
      "error": 0.7,
      "type": "addition"
    }
  ]
}